Calculated reactions, lowest barriers found (gas phase, electronic energies; reactants and products apart; closed-shell steps only)

Reactant: C#CC[C@@H]1C[C@@H]1CS
Product: C#CCCC/C=C/S
Barrier: 73 ± 2 kcal/mol
Reaction energy: -7 ± 1 kcal/mol

Reactant: NCC1=NOC1.S=CCC1CP1
Product: NC[C@@]1(P2C[C@H]2CC=S)CON1
Barrier: 45 ± 1 kcal/mol
Reaction energy: -13 ± 1 kcal/mol

Reactant: CCC(C)/C(=C\O)C(N)=O
Product: C/C=C(/C=O)C(N)=O.CC
Barrier: 63 ± 1 kcal/mol
Reaction energy: +10 ± 1 kcal/mol

Reactant: CCC(C)/C(=C\O)C(N)=O
Product: CCC(C)/C=C\O.N=C=O
Barrier: 71 ± 1 kcal/mol
Reaction energy: +18 ± 1 kcal/mol

Reactant: C#C[C@@](C)(CO)[C@](C)(F)Cl
Product: C=C=C(C)C(C)(F)Cl.C=O
Barrier: 46 ± 1 kcal/mol
Reaction energy: +17 ± 1 kcal/mol

Reactant: C#C[C@@](C)(CO)[C@](C)(F)Cl
Product: C#CC(C)(CO)C(=C)F.Cl
Barrier: 56 ± 1 kcal/mol
Reaction energy: +22 ± 1 kcal/mol

Reactant: C#C[C@@](C)(CO)[C@](C)(F)Cl
Product: C#CC(C)(CO)C(=C)Cl.F
Barrier: 67 ± 1 kcal/mol
Reaction energy: +18 ± 1 kcal/mol

Reactant: C#C[C@@](C)(CO)[C@](C)(F)Cl
Product: C#CC(Cl)(CO)C(C)(C)F
Barrier: 68 ± 1 kcal/mol
Reaction energy: +3 ± 1 kcal/mol

Reactant: C#C[C@@](C)(CO)[C@](C)(F)Cl
Product: C=C1OC[C@@]1(C)[C@](C)(F)Cl
Barrier: 81 ± 1 kcal/mol
Reaction energy: -11 ± 1 kcal/mol

Reactant: C#C[C@@](C)(CO)[C@](C)(F)Cl
Product: C#C[C@H](C)[C@](C)(F)Cl.C=O
Barrier: 94 ± 1 kcal/mol
Reaction energy: +19 ± 1 kcal/mol

Reactant: S=C(Br)OC1CC1
Product: C=CCSC(=O)Br
Barrier: 42 ± 1 kcal/mol
Reaction energy: -26 ± 1 kcal/mol

Reactant: S=C(Br)OC1CC1
Product: O=C(Br)SC1CC1
Barrier: 52 ± 1 kcal/mol
Reaction energy: -20 ± 1 kcal/mol

Reactant: S=C(Br)OC1CC1
Product: C1=CC1.O=C(S)Br
Barrier: 52 ± 1 kcal/mol
Reaction energy: +33 ± 1 kcal/mol

Reactant: S=C(Br)OC1CC1
Product: O=CCCC(=S)Br
Barrier: 69 ± 1 kcal/mol
Reaction energy: -17 ± 1 kcal/mol

Reactant: CO[C@]1(F)[C@@H]2N[C@@H]21
Product: CO/C(F)=C/C=N
Barrier: 39 ± 1 kcal/mol
Reaction energy: -45 ± 1 kcal/mol

Reactant: CO[C@]1(F)[C@@H]2N[C@@H]21
Product: [CH]N/C=C(/F)OC
Barrier: 49 ± 1 kcal/mol
Reaction energy: +6 ± 1 kcal/mol

Reactant: CO[C@]1(F)[C@@H]2N[C@@H]21
Product: COC1=C2NC21.F
Barrier: 54 ± 1 kcal/mol
Reaction energy: +42 ± 1 kcal/mol

Reactant: CO[C@]1(F)[C@@H]2N[C@@H]21
Product: COC1(F)C=NC1
Barrier: 58 ± 1 kcal/mol
Reaction energy: -29 ± 1 kcal/mol

Reactant: CO[C@]1(F)[C@@H]2N[C@@H]21
Product: CO[C@@]12N[C@@H]1[C@H]2F
Barrier: 80 ± 1 kcal/mol
Reaction energy: +10 ± 1 kcal/mol

Reactant: C=C([C@@H](C)P)[C@@](C)(N)CS
Product: C[C@H]1P[C@]1(C)[C@@](C)(N)CS
Barrier: 61 ± 2 kcal/mol
Reaction energy: -6 ± 1 kcal/mol

Reactant: C=C([C@@H](C)P)[C@@](C)(N)CS
Product: C=C([C@@H](C)N)[C@@H](C)P.C=S
Barrier: 74 ± 1 kcal/mol
Reaction energy: +29 ± 1 kcal/mol

Reactant: C=C([C@@H](C)P)[C@@](C)(N)CS
Product: C=CC(C)P.CC(=N)CS
Barrier: 102 ± 1 kcal/mol
Reaction energy: +17 ± 1 kcal/mol

Reactant: COC1(S)C[NH2+][BH-]1C
Product: C=C(S)OC.CBN
Barrier: 40 ± 1 kcal/mol
Reaction energy: -7 ± 1 kcal/mol

Reactant: COC1(S)C[NH2+][BH-]1C
Product: CO.C[BH-]1[NH2+]CC1=S
Barrier: 41 ± 1 kcal/mol
Reaction energy: +17 ± 1 kcal/mol

Reactant: COC1(S)C[NH2+][BH-]1C
Product: C[NH2+][BH-](C)C(=S)OC
Barrier: 73 ± 1 kcal/mol
Reaction energy: -19 ± 1 kcal/mol

Reactant: COC1(S)C[NH2+][BH-]1C
Product: CBCOC(S)CN
Barrier: 87 ± 1 kcal/mol
Reaction energy: +12 ± 1 kcal/mol